Loss of methane, calculated (gas phase, electronic energies; products apart, ions in contact; closed-shell steps only)

(barrier, reaction energy; kJ/mol)
CC(C)(O)NN>>C.C/C(O)=[NH+]/[NH-]  290 ± 2  113 ± 2
CC1NCN=C1S>>C.Sc1c[nH]cn1  295 ± 2  -9 ± 2
CC(C)(C)/[NH+]=C\C(F)F>>C.CC(C)=[N+]=CC(F)F  309 ± 3  68 ± 3
CC(O)(O)C[Si](C)(C)C>>C.C[Si](C)(C)CC(=O)O  326 ± 3  -27 ± 3
CC(O)(O)CO>>C.O=C(O)CO  343 ± 1  0 ± 1
CC(=O)Nn1cccc1>>C.O=C=Nn1cccc1  345 ± 3  95 ± 3
CC(O)(O)CN>>C.NCC(=O)O  348 ± 2  3 ± 2
C=C(CC)N(O)C(C)(C)N>>C.C=C(CC)N(O)C(C)=N  368 ± 3  29 ± 3
CC(=O)NCC(O)(O)C=O>>C.O=CC1(O)CNC(=O)O1  377 ± 3  32 ± 3
CC(=O)NCC(O)(O)O>>C.O=C=NCC(O)(O)O  378 ± 3  85 ± 3
C[C@@H](N)C[C@](C)(N)F>>C.CC(N)CC(=N)F  406 ± 9  75 ± 2
CC(=O)CC(O)(O)CN(C)C>>C.CN(C)CC(O)(O)C=C=O  410 ± 3  117 ± 3
CC(O)/C=N/CCO>>C.O=C/C=N/CCO  416 ± 3  63 ± 2